Calculated barriers (electronic energies, gas phase; relative to separate molecules)

# C1=CCC=C1.FC(F)(F)c1ccc[nH]1

| product | barrier (kcal/mol) | kind |
|---|---|---|
| FC(F)(F)[C@@]12C=C[C@@H](N1)[C@@H]1C=CC[C@@H]12 | 26.4 ± 1.0 | [4+2] cycloaddition |
| FC(F)(F)C1=CCC(C2C=CC=C2)N1 | 39.4 ± 1.0 | addition |
| FC(F)(F)C1(C2C=CC=C2)CC=CN1 | 41.8 ± 1.0 | addition |
| FC(F)(F)c1cccn1C1CC=CC1 | 62.9 ± 1.0 | addition |

# C1=CCC=C1.O=C(O)c1ccc[nH]1

| product | barrier (kcal/mol) | kind |
|---|---|---|
| O=C(O)[C@@]12C=C[C@@H](N1)[C@@H]1CC=C[C@@H]12 | 27.6 ± 0.9 | [4+2] cycloaddition |
| O=C(O)[C@@]12NC=C[C@@H]1[C@H]1C=C[C@@H]2C1 | 30.1 ± 0.9 | [4+2] cycloaddition |
| O=C(OC1C=CCC1)c1ccc[nH]1 | 32.1 ± 0.9 | addition |
| O[C@@]1(c2ccc[nH]2)O[C@@H]2C=C[C@H]1C2 | 38.1 ± 0.9 | [4+2] cycloaddition |
| OC1=C2NC=C[C@@H]2[C@@H]2CC=C[C@@H]2O1 | 42.1 ± 0.9 | [4+2] cycloaddition |
| O=C(O)c1cc(C2C=CCC2)c[nH]1 | 48.0 ± 1.0 | addition |
| OC1=C2NC=C[C@@H]2[C@@H]2C=CC[C@@H]2O1 | 49.9 ± 0.9 | [4+2] cycloaddition |

# C1=CCC=C1.ClCc1ccc[nH]1

| product | barrier (kcal/mol) | kind |
|---|---|---|
| ClC[C@@]12NC=C[C@@H]1[C@H]1C=C[C@@H]2C1 | 27.0 ± 0.8 | [4+2] cycloaddition |
| Cl/C=C1/C=C[C@@H]([C@@H]2C=CCC2)N1 | 40.1 ± 2.2 | addition |

# C1=CCC=C1.c1cc[nH]c1

| product | barrier (kcal/mol) | kind |
|---|---|---|
| C1=C[C@@H]2[C@H](C1)[C@@H]1C=C[C@H]2N1 | 27.3 ± 0.7 | [4+2] cycloaddition |
| C1=C[C@@H]2[C@H](N1)[C@H]1C=C[C@@H]2C1 | 29.6 ± 0.7 | [4+2] cycloaddition |
| C1=CC(c2ccc[nH]2)CC1 | 40.3 ± 0.8 | addition |
| C1=CC(C2C=CCN2)C=C1 | 46.0 ± 0.9 | addition |
| C1=CC(C2CC=CC2)N=C1 | 57.7 ± 0.7 | addition |
| C1=CCC(C2CC=CN2)=C1 | 97.5 ± 0.7 | addition |

# C1=CCC=C1.Cc1ccc[nH]1

| product | barrier (kcal/mol) | kind |
|---|---|---|
| CC1=C[C@@H]2[C@H](N1)[C@H]1C=C[C@@H]2C1 | 28.3 ± 0.8 | [4+2] cycloaddition |
| CC1=CC(C2C=CC=C2)CN1 | 34.6 ± 0.8 | addition |
| C=C1NC=C[C@@H]1[C@@H]1C=CCC1 | 41.9 ± 0.8 | addition |

# C1=CCC=C1.Oc1ccc[nH]1

| product | barrier (kcal/mol) | kind |
|---|---|---|
| O=C1NC=C[C@@H]1[C@@H]1C=CCC1 | 20.0 ± 0.8 | addition |
| O=C1NC=C[C@@H]1[C@H]1C=CCC1 | 20.5 ± 0.8 | addition |
| OC1=C[C@@H]2[C@H](N1)[C@H]1C=C[C@@H]2C1 | 26.6 ± 0.8 | [4+2] cycloaddition |
| O[C@@]12NC=C[C@@H]1[C@H]1C=C[C@@H]2C1 | 26.9 ± 0.8 | [4+2] cycloaddition |
| O[C@@H]1NC=C[C@H]1C1C=CC=C1 | 37.0 ± 0.8 | addition |
| OC1=NC=C[C@@H]1[C@H]1C=CCC1 | 41.3 ± 0.8 | addition |
| OC1=C[C@@H]([C@@H]2C=CCC2)C=N1 | 41.4 ± 0.8 | addition |
| C1=CCC(Oc2ccc[nH]2)C1 | 47.7 ± 0.8 | addition |

# C1=CCC=C1.Nc1ccc[nH]1

| product | barrier (kcal/mol) | kind |
|---|---|---|
| NC1=C[C@@H]2[C@H](N1)[C@@H]1C=C[C@H]2C1 | 24.6 ± 0.9 | [4+2] cycloaddition |
| N[C@@]12NC=C[C@@H]1[C@H]1C=C[C@@H]2C1 | 27.6 ± 0.8 | [4+2] cycloaddition |
| N=C1NC=C[C@@H]1[C@@H]1C=CCC1 | 31.7 ± 0.8 | addition |
| N=C1NC=CC1C1CC=CC1 | 35.3 ± 0.8 | addition |
| Nc1cc(C2C=CCC2)c[nH]1 | 46.2 ± 0.8 | addition |

# C1=CCC=C1.c1c[nH]c(-c2cccs2)c1

| product | barrier (kcal/mol) | kind |
|---|---|---|
| C1=C[C@H]2C[C@@H]1[C@H]1C=C(c3ccc[nH]3)S[C@H]12 | 24.0 ± 1.1 | [4+2] cycloaddition |
| C1=C[C@@H]2[C@H](C1)[C@H]1C=CSC1=C1NC=C[C@H]12 | 31.8 ± 1.1 | [4+2] cycloaddition |
| C1=CC(C2CC=C(c3ccc[nH]3)S2)C=C1 | 40.9 ± 1.1 | addition |

# C=[N+]=[N-].O=Cc1ccc[nH]1

| product | barrier (kcal/mol) | kind |
|---|---|---|
| c1c[nH]c(C2N=NCO2)c1 | 24.0 ± 0.7 | [3+2] cycloaddition |
| O=C[C@@]12N=NC[C@@H]1C=CN2 | 25.4 ± 0.7 | [3+2] cycloaddition |
| N#N.c1c[nH]c(C2CO2)c1 | 25.4 ± 0.7 |  |
| O=CC1=C[C@@H]2N=NC[C@@H]2N1 | 29.6 ± 0.7 | [3+2] cycloaddition |
| O=C[C@@]12CN=N[C@@H]1C=CN2 | 31.0 ± 0.7 | [3+2] cycloaddition |

# C#Cc1ccc[nH]1.CNC

| product | barrier (kcal/mol) | kind |
|---|---|---|
| C[NH+](C)/C=[C-]\c1ccc[nH]1 | 24.9 ± 0.7 | addition |
| C#CC1=NCC=C1.CNC | 27.2 ± 0.7 | [1,5] hydrogen shift |
| C#CC1=CCC(N(C)C)N1 | 61.2 ± 0.8 | addition |
| CNCC=C=C1CC=CN1 | 80.1 ± 0.7 | addition |

# Brc1ccc[nH]1.CBC

| product | barrier (kcal/mol) | kind |
|---|---|---|
| CB(C)C1C=C(Br)NC1 | 15.8 ± 0.6 | addition |
| C[B-](C)(Br)C1=[NH+]C=CC1 | 16.6 ± 0.6 |  |
| C[B-](C)(Br)C1=[NH+]CC=C1 | 30.1 ± 0.6 |  |
| CB(C)[C@@H]1C=C[C@@H](Br)N1 | 32.2 ± 0.6 | addition |

# CBC.Cc1ccc[nH]1

| product | barrier (kcal/mol) | kind |
|---|---|---|
| CB(C)[C@@H]1C=CN[C@H]1C | 14.7 ± 0.6 | addition |
| CB(C)C1(C)CC=CN1 | 17.3 ± 0.6 | addition |
| CB(C)[C@@H]1C=C[C@@H](C)N1 | 30.4 ± 0.6 | addition |
| CB(C)C1(C)C=CCN1 | 33.4 ± 0.6 | addition |
| CB[C@@]1(C)NC=C[C@H]1C | 40.4 ± 0.7 |  |